Loss of hydrogen, calculated (gas phase, electronic energies; closed-shell steps only; from a machine-learned potential, ±2 kJ/mol)

(barrier; kJ/mol)
- CC(C)/C(O)=C/S → CC(C)C(=O)C=S.[H][H]: 263
- OB(O)/C=C/OCS → OB(O)/C=C/OC=S.[H][H]: 359
- CCC(=C=N)NC → CC/C(C#N)=N\C.[H][H]: 256
- NN([SiH3])C(=O)CO → NN1[SiH2]OCC1=O.[H][H]: 150
- BN(C)CCl → CN1BC1Cl.[H][H]: 300
- CC[C@](Cl)(Br)[C@H](C)O → CCC(Cl)(Br)C(C)=O.[H][H]: 390